Computed activation energies (gas phase, electronic energies; relative to separate molecules; ±2 kJ/mol)

Start: C1=CCC=C1.CC#C/C=C/C=O
* CC#C[C@@H]1[C@@H](C=O)[C@H]2C=C[C@@H]1C2, activation energy 64 kJ/mol
* CC1=C(/C=C/C=O)[C@@H]2C=C[C@H]1C2, activation energy 103 kJ/mol
* C/C=C(\C=C\C=O)C1C=CC=C1, activation energy 140 kJ/mol
* CC#C[C@@H](C=C=O)[C@@H]1C=CCC1, activation energy 179 kJ/mol